Easiest reactions found, calculated (gas phase, no zero-point energy; products apart; closed-shell steps only)

{"reactant": "CO/C(Cc1ccncc1)=N/CBr", "reactions_kcal_mol": [{"product": "CO[C@@]1(/N=C\\Br)C[C@@]12C=CN=CC2", "barrier": 63.6, "reaction_energy": 51.1, "error": 1.0}, {"product": "CO[C@@]1(/N=C/Br)C[C@@]12C=CN=CC2", "barrier": 64.6, "reaction_energy": 50.0, "error": 1.0}]}

* * *

{"reactant": "CO/C(CCN)=N\\CN(C)C", "reactions_kcal_mol": [{"product": "COC1(NCN(C)C)CCN1", "barrier": 63.5, "reaction_energy": 12.6, "error": 0.8}, {"product": "C=C/C(=N/CN(C)C)OC.N", "barrier": 64.4, "reaction_energy": 17.3, "error": 0.8, "type": "loss of ammonia"}, {"product": "CNCC/C(O)=N/CN(C)C", "barrier": 74.2, "reaction_energy": -10.9, "error": 0.8}, {"product": "CN(C)CN=C=CCN.CO", "barrier": 75.1, "reaction_energy": 33.5, "error": 0.8, "type": "loss of methanol"}, {"product": "C=O.CN(C)C/N=C/CCN", "barrier": 82.9, "reaction_energy": 21.7, "error": 0.8, "type": "loss of formaldehyde"}, {"product": "C=N.CO/C(C)=N\\CN(C)C", "barrier": 104.4, "reaction_energy": 23.4, "error": 0.8}]}

* * *

{"reactant": "CO/C(CC(F)F)=N\\C[SiH3]", "reactions_kcal_mol": [{"product": "C.O=C(CC(F)F)/N=C\\[SiH3]", "barrier": 66.5, "reaction_energy": 1.1, "error": 0.7, "type": "loss of methane"}]}

* * *

{"reactant": "CO/C(CO)=N\\CCN", "reactions_kcal_mol": [{"product": "C.NC/C=N\\C(=O)CO", "barrier": 72.2, "reaction_energy": -2.5, "error": 0.6, "type": "loss of methane"}]}

* * *

{"reactant": "C/N=C(\\CCOC)OC", "reactions_kcal_mol": [{"product": "COCCC(=O)N(C)C", "barrier": 55.4, "reaction_energy": -17.2, "error": 0.6, "type": "[1,3] shift of a group"}, {"product": "C=O.CN[C]CCOC", "barrier": 87.6, "reaction_energy": 57.3, "error": 0.6, "type": "loss of formaldehyde"}]}

* * *

{"reactant": "CO/C(CC(=O)O)=N/CCC(=O)O", "reactions_kcal_mol": [{"product": "CO.O=C(O)C=C=NCCC(=O)O", "barrier": 67.5, "reaction_energy": 31.7, "error": 0.9, "type": "loss of methanol"}, {"product": "C=C(/N=C/CC(=O)O)OC.O=CO", "barrier": 69.6, "reaction_energy": 33.7, "error": 0.9, "type": "loss of formic acid"}, {"product": "C=N/C(=C\\C(=O)O)OC.CC(=O)O", "barrier": 74.2, "reaction_energy": 29.2, "error": 0.9, "type": "loss of acetic acid"}, {"product": "CO/C(C)=N/CCC(=O)O.O=C=O", "barrier": 76.2, "reaction_energy": -7.8, "error": 0.9, "type": "loss of carbon dioxide"}, {"product": "CC/N=C(\\CC(=O)O)OC.O=C=O", "barrier": 77.0, "reaction_energy": -4.4, "error": 0.9, "type": "loss of carbon dioxide"}]}

* * *

{"reactant": "C/N=C(/C)OC", "reactions_kcal_mol": [{"product": "C=C(NC)OC", "barrier": 62.8, "reaction_energy": 8.3, "error": 0.4, "type": "[1,3] hydrogen shift"}, {"product": "C.C=NC(C)=O", "barrier": 68.8, "reaction_energy": 0.0, "error": 0.4, "type": "loss of methane"}, {"product": "C=C=NC.CO", "barrier": 70.0, "reaction_energy": 33.0, "error": 0.5, "type": "loss of methanol"}, {"product": "C/C=N/C.C=O", "barrier": 81.0, "reaction_energy": 19.0, "error": 0.4, "type": "loss of formaldehyde"}, {"product": "C=NC(=C)OC.[H][H]", "barrier": 88.1, "reaction_energy": 40.2, "error": 0.4, "type": "loss of hydrogen"}, {"product": "CC#N.COC", "barrier": 90.0, "reaction_energy": 9.3, "error": 0.4}]}

* * *

{"reactant": "CO/C(C)=N\\CS", "reactions_kcal_mol": [{"product": "CO/C(C)=[NH+]\\C[S-]", "barrier": 33.1, "reaction_energy": 24.4, "error": 0.5, "type": "[1,3] hydrogen shift"}, {"product": "C=NC(C)(S)OC", "barrier": 48.3, "reaction_energy": 9.2, "error": 0.5, "type": "[1,3] shift of a group"}, {"product": "C=NC(=C)OC.S", "barrier": 57.4, "reaction_energy": 25.5, "error": 0.5, "type": "loss of hydrogen sulfide"}, {"product": "C.CC(=O)/N=C/S", "barrier": 68.3, "reaction_energy": -6.3, "error": 0.5, "type": "loss of methane"}, {"product": "C=C=NCS.CO", "barrier": 73.4, "reaction_energy": 35.2, "error": 0.5, "type": "loss of methanol"}, {"product": "COC(C)N1CS1", "barrier": 75.8, "reaction_energy": 22.9, "error": 2.1}]}